Calculated reactions, lowest barriers found (gas phase, no zero-point energy; relative to separate molecules; products apart, ions in contact; closed-shell steps only; machine-learned potential)

CNC(C)(S)Br

| product | reaction energy (kcal/mol) | barrier (kcal/mol) |
|---|---|---|
| Br.CNC(C)=S | 1.1 ± 0.5 | 10.6 ± 0.4 |
| C/[NH+]=C(\C)S.[Br-] | 3.6 ± 0.5 | 14.6 ± 0.4 |
| C/N=C(/C)Br.S | 11.2 ± 0.4 | 42.8 ± 0.4 |

C[SiH](N)/N=C/C/C=C\S

| product | reaction energy (kcal/mol) | barrier (kcal/mol) |
|---|---|---|
| C[SiH](N)/N=C/CCC=S | -1.1 ± 0.6 | 51.6 ± 0.7 |
| C=CC=S.C=N[SiH](C)N | 25.5 ± 0.6 | 54.9 ± 0.7 |

CC(C)(Br)C=N.[SiH3]C1C=CN1

| product | reaction energy (kcal/mol) | barrier (kcal/mol) |
|---|---|---|
| CC(C)(Br)[C@@H](N)[C@@H]1C=N[C@@H]1[SiH3] | -28.1 ± 0.8 | 28.4 ± 0.8 |
| CC(C)(Br)CNC1C=C([SiH3])N1 | -21.9 ± 0.8 | 41.0 ± 0.8 |
| CC(C)(Br)[C@@H](N)N1C=C[C@@H]1[SiH3] | -20.1 ± 0.8 | 45.6 ± 0.8 |
| CC(C)(Br)/C=N/[C@@H]1C[C@@H]([SiH3])N1 | -28.1 ± 0.8 | 55.0 ± 0.9 |
| CC(C)(Br)/C=N\[C@@H]1CN[C@H]1[SiH3] | -16.8 ± 0.8 | 59.3 ± 0.8 |

NC1=CCN(N)CO1

| product | reaction energy (kcal/mol) | barrier (kcal/mol) |
|---|---|---|
| C=NCC(N)C(N)=O | -35.1 ± 0.6 | 60.3 ± 2.1 |
| C=CC1(N)OCN1N | 19.4 ± 0.6 | 62.4 ± 2.1 |
| N=C1CCN(N)CO1 | -3.2 ± 0.6 | 64.6 ± 0.6 |
| N.NC1=CC=NCO1 | -17.6 ± 0.6 | 66.1 ± 0.6 |
| [NH-]C1=CCN(N)C[OH+]1 | 64.3 ± 0.6 | 68.9 ± 0.6 |
| N=C=CCN(N)CO | 24.2 ± 0.6 | 70.9 ± 0.6 |

C1=CC2(CN2)N1.O=CPC1CS1

| product | reaction energy (kcal/mol) | barrier (kcal/mol) |
|---|---|---|
| O[C@@H](P[C@H]1CS1)N1C=C[C@@]12CN2 | -18.8 ± 0.9 | 27.4 ± 0.8 |

O=C=C1CCNCN1Cl

| product | reaction energy (kcal/mol) | barrier (kcal/mol) |
|---|---|---|
| O=C(Cl)C1=NCNCC1 | -46.2 ± 0.6 | 16.0 ± 0.7 |
| C=NCC/C(C=O)=N/Cl | -0.1 ± 0.6 | 48.2 ± 0.6 |
| C=NCCC(=C=O)NCl | 11.2 ± 0.6 | 58.2 ± 0.6 |
| C=CC(=C=O)N(Cl)CN | 7.4 ± 0.6 | 74.2 ± 0.6 |